Isomers by computed energy, kcal/mol (gas phase, no zero-point energy; best shapes found; machine-learned potential, ±0.6 kcal/mol)

CC1=C(NBO)C(N)NC1 < C/C(=C\NBO)C/N=C\N < C[C@@H]1CN2[C@@H](N)[C@@]12NBO
0.0, 8.9, 34.4

C[C@@H](Cl)[C@]1(C)CSCC1=N < C[C@@H](Cl)[C@]1(C)CSC=C1N < C/C(CC(C)Cl)=C(\N)C=S < CC/C(=C(/N)C=S)C(C)Cl < C[C@H](CSC=C=N)[C@@H](C)Cl < C[C@@H](Cl)[C@]1(C)[C@@H]2SC[C@@]21N
0.0, 0.4, 11.2, 13.3, 28.0, 29.7

CS/C=C/C=C(C)C < C=C(C)/C(C)=C\SC < CSC1CC1=C(C)C
0.0, 2.7, 19.3

C=C1CC[C@@H](N)[C@H]1O < C=C(C=O)CCCN < C[C@]12CC[C@@H](N)[C@H]1O2 < C=CCCC(N)C=O < C/C(=C\O)CCC=N < C/C(=C\O)C/C=C/N < C=C(CC)C(O)C=N
0.0, 5.4, 5.5, 9.2, 10.1, 12.9, 14.0

C=NS/C=N/NC#N < C=NC(S)/N=N\C#N < CN1SC1/N=N\C#N < CN(S)C#[N+][N-]C#N
0.0, 11.2, 24.1, 30.2

NC1=NC(=O)C=C1 < N=C1C=CC(O)=N1 < NC1=C=CC(=O)N1 < NC1=C=CC(O)=N1 < [NH-]C1=C=CC(O)=[NH+]1
0.0, 6.6, 41.9, 56.5, 62.5